Isomers, calculated energies in kcal/mol (gas phase, no zero-point energy; best shapes found; machine-learned potential, ±0.6 kcal/mol)

| isomer | energy |
|---|---|
| COCNC(F)(Cl)C=O | 0 |
| COC/N=C(\F)OCCl | 3 |
| COC/N=C(/F)C(O)Cl | 4 |
| COCN[C@]1(F)O[C@H]1Cl | 17 |
| C[O+]1CN[C@@]([O-])(F)[C@@H]1Cl | 51 |

---

| isomer | energy |
|---|---|
| C=C1C=NSC(=O)C1CO | 0 |
| C=C1C=NOCC1C(O)=S | 29 |
| C=C1CN2OCC1C(=O)S2 | 34 |
| C=C1C[N+]#[SH]=C([O-])C1C=O | 50 |
| C=C1CN2OCC1=C(O)S2 | 86 |

---

| isomer | energy |
|---|---|
| CO[C@H]1S[C@]12C=C(C)CC2 | 0 |
| COC(S)C1=CCC(C)=C1 | 2 |
| CO/C=C1/C=C(CS)CC1 | 3 |
| C=C1C=C(C(S)OC)CC1 | 4 |

---

| isomer | energy |
|---|---|
| CCB1CCCC1 | 0 |
| B1CCCCCC1 | 10 |
| CCC1BCCC1 | 10 |
| CCC1CCB1C | 21 |
| C=CC(BC)CC | 24 |
| BCCC/C=C/C | 29 |
| BCC/C=C\CC | 36 |
| BC(CC)CC=C | 38 |

---

| isomer | energy |
|---|---|
| CO[C@H]1[C@H](C)CC(=O)[C@H]1O | 0 |
| CO[C@@H]1[C@@H](O)OC=C[C@H]1C | 12 |
| CO[C@H](C=O)[C@H](C)CC=O | 14 |

---

| isomer | energy |
|---|---|
| CC1CC/C(=N\CO)C1 | 0 |
| C=N[C@]1(O)CC[C@H](C)C1 | 2 |
| C=NC(=O)CCC(C)C | 2 |
| C=NC(=O)CC(C)CC | 3 |